Calculated reaction energies (electronic energies, gas phase; closed-shell steps only; from a machine-learned potential, ±3 kJ/mol)

reactant: C[C@H](C[SiH3])[C@](C)(OC[SH:3])[CH:2]=[CH2:1]
product: C[C@H](C[SiH3])[C@]1(C)OC[S:3][CH2:1][CH2:2]1
bonds: broken S3-H4; formed C1-S3, C2-H4
reaction energy: -93 kJ/mol